Isomers, calculated energies in kJ/mol (gas phase, no zero-point energy; best shapes found; machine-learned potential, ±2 kJ/mol)

CC[C@]1(C)S[C@@H](Cl)[C@@]1(N)F < C/C=C(/C)[C@](N)(F)[C@@H](S)Cl < C/C=C(/C)C(N)(F)[CH-][SH+]Cl
0, 21, 155

O=C=NC/C=C/C=O < N=C1C=CC(C=O)O1 < C=CC(C=O)OC#N < C=C/C(=C\O)OC#N
0, 24, 132, 144

C=NC(=O)CCBr < BrC1=NCOCC1 < C/N=C(/Br)CC=O < BrC/N=C1\CCO1 < C=NC1(Br)CCO1
0, 10, 45, 63, 104

COC1(C)CCCC1=O < COC1(C)CCC=C1O < C=C(CCCC=O)OC < C=CCC(C)(C=O)OC
0, 37, 81, 99